Substituent effects on [R]CC(O)CO (loss of hydrogen), computed (gas phase, electronic energies; products apart; closed-shell steps only; lowest routes found; machine-learned potential)

R = methoxy: COCC(O)CO → COCC(O)C=O.[H][H]

| R | barrier (kJ/mol) | reaction energy (kJ/mol) |
|---|---|---|
| fluoromethyl | 378 ± 2 | +106 ± 2 |
| bromo | 404 ± 2 | +114 ± 2 |
| fluoro | 396 ± 2 | +113 ± 2 |
| trifluoromethyl | 414 ± 3 | +113 ± 3 |
| isopropyl | 395 ± 1 | +103 ± 1 |
| methoxy | 389 ± 1 | +112 ± 1 |